Computed reactions and their energies (gas phase, electronic energies; reactants and products apart; closed-shell steps only)

**CCB(C)NC.CN=C1COC1**
* CCB(C)N(C)COC/C=N\C, ΔE = -17.5 ± 0.8 kcal/mol

**O=CC(S)(S)CCl**
* O=CC(S)(Cl)CS, ΔE = +0.3 ± 0.5 kcal/mol
* O=CC(=S)CCl.S, ΔE = +18.8 ± 0.5 kcal/mol
* OC(CCl)C(=S)S, ΔE = -1.6 ± 0.5 kcal/mol
* S[C@@H]1O[C@]1(S)CCl, ΔE = +19.6 ± 0.5 kcal/mol
* C=C(S)S.O=CCl, ΔE = +16.7 ± 0.5 kcal/mol
* Cl.O=CCC(=S)S, ΔE = +8.7 ± 0.5 kcal/mol
* SO/C=C(/S)CCl, ΔE = +26.3 ± 0.5 kcal/mol
* C=O.S=C(S)CCl, ΔE = +22.3 ± 0.5 kcal/mol
* CCl.O=CC(=S)S, ΔE = +13.2 ± 0.5 kcal/mol

**C[C@@H]1COC[C@@H](O)C1**
* C=C(C)CC(O)CO, ΔE = +11.5 ± 0.3 kcal/mol
* C=C(O)CC(C)CO, ΔE = +8.3 ± 0.3 kcal/mol
* CC(C)COCC=O, ΔE = +14.2 ± 0.3 kcal/mol
* COCC(C)CC=O, ΔE = +13.7 ± 0.3 kcal/mol

**CN1CC1(C)F.N#CN=C=CO**
* CN1CC1(F)C/C(=C\O)N=C=N, ΔE = -44.7 ± 0.8 kcal/mol